Calculated reactions and barriers (gas phase, no zero-point energy; products apart; closed-shell steps only; from a machine-learned potential, ±0.4 kcal/mol)

C[C@@H](CN)[C@H:1](CCl)[S:2][NH2:3]>>CC(CN)[C:1](CCl)=[S:2].[NH3:3]
broken C1–H4, S2–N3; formed N3–H4
Ea = 56.0 kcal/mol; reaction energy +6.4 kcal/mol

CN[C:1](C)([OH:2])[Cl:3]>>CN[C:1](C)=[O:2].[ClH:3]
broken C1–Cl3, O2–H4; formed Cl3–H4
Ea = 5.7 kcal/mol; reaction energy -4.8 kcal/mol

C[NH:1][C:2](C)(Cl)[OH:3]>>C[C:2](Cl)=[O:3].C[NH2:1]
broken N1–C2, O3–H4; formed N1–H4
Ea = 36.8 kcal/mol; reaction energy +9.4 kcal/mol

C[NH:1][C:2](C)(Cl)[OH:3]>>C/[N:1]=[C:2](/C)Cl.[OH2:3]
broken N1–H4, C2–O3; formed O3–H4
Ea = 58.2 kcal/mol; reaction energy +10.2 kcal/mol

N/[C:1](C=O)=[CH:2]/[SH:3]>>N[C:1]1(C=O)[CH2:2][S:3]1
broken S3–H4; formed C1–S3, C2–H4
Ea = 42.0 kcal/mol; reaction energy -0.6 kcal/mol

S/[CH:4]=C(/[NH2:1])[CH:2]=[O:3]>>S[C@@H:4]1C(=[NH:1])[C@H:2]1[OH:3]
broken N1–H5; formed C2–C4, O3–H5
Ea = 47.1 kcal/mol; reaction energy +36.2 kcal/mol

N/[C:1](C=O)=C/[SH:2]>>N[CH:1](C=O)C=[S:2]
broken S2–H3; formed C1–H3
Ea = 51.4 kcal/mol; reaction energy +8.1 kcal/mol

O=C/C([NH2:1])=[CH:2]\S>>O=CC(=[NH:1])[CH2:2]S
broken N1–H3; formed C2–H3
Ea = 67.5 kcal/mol; reaction energy +0.8 kcal/mol

N/[C:1](=C/S)[CH:2]=O>>N/[CH:1]=C/S.[O+]#[C-:2]
broken C1–C2, C2–H3; formed C1–H3
Ea = 85.0 kcal/mol; reaction energy +4.7 kcal/mol

ON=[C:1]=C1B[CH:2]1/[N:3]=[CH:4]/Cl>>Cl[C:4]#[N:3].O/N=[CH:1]/C1=[CH:2]B1
broken C2–N3, C4–H5; formed C1–H5
Ea = 42.1 kcal/mol; reaction energy -20.3 kcal/mol